Isomers, calculated energies in kcal/mol (gas phase, no zero-point energy; best shapes found; ±0.8 kcal/mol)

| isomer | energy |
|---|---|
| NC/C=C/C(=O)C(Cl)(Cl)SN | 0.0 |
| NC/C=C\C(=O)C(Cl)(Cl)SN | 2.1 |
| NCC1C=C(C(Cl)(Cl)SN)O1 | 23.1 |